Isomers by computed energy, eV (gas phase, no zero-point energy; best shapes found; ±0.03 eV)

O=C1CN2CCCC2O1 < O=C1CN2CCC(C2)O1 < O=C(O)CN1C=CCC1 < OC1(O)CN2CC=CC21
0.00, 0.38, 0.47, 1.66

NC(=O)CC(O)COP(=O)(O)O < NC(=O)CC1COP(O)(O)(O)O1 < N=C(O)CC(O)COP(=O)(O)O < NC(=O)CC(O)C[OH+]P(=O)([O-])O < N/C(O)=C\C(O)COP(=O)(O)O < NC1=CC(O)COP(O)(O)(O)O1
0.00, 0.48, 0.64, 0.95, 1.22, 1.66

CC(=O)C([O-])C#N < C=C([O-])OCC#N < CC(=O)O[CH-]C#N < C#C[N-]OC(C)=O
0.00, 0.10, 0.30, 2.64

C/C=C(/C)C(=O)C(C)CBr < C=C/C(C)=C(\O)C(C)CBr < C=C[C@@]1(C)O[C@@H]1[C@H](C)CBr
0.00, 0.39, 1.01

O=C1CC(=O)N(CO)C(=O)N1 < O=c1cc(O)[nH]c(=O)n1CO < O=C1CC(O)=NC(=O)N1CO < O=C1CC(=O)N(CO)C(O)=N1 < CC(=O)N(CO)C(=O)N=C=O
0.00, 0.37, 0.58, 0.82, 0.95

C=C1CN2CCCC2O1 < CC(=O)CN1C=CCC1 < C/C([O-])=C/[N+]1=CCCC1 < C=C(C)OC1C=NCC1 < C=C(O)CN1C=CCC1 < C[C@@]1(O)CN2CC=C[C@@H]21
0.00, 0.06, 0.33, 0.39, 0.42, 0.64